Reactions found by calculation (gas phase, electronic energies; reactants and products apart; closed-shell steps only; from a machine-learned potential)

C#C[N:1]1C(C(S)C(C)=O)=C[O:2]1 → C#C/[N:1]=C(/C=[O:2])C(S)C(C)=O (ring opening): broken N1-O2; barrier 47 ± 9 kJ/mol   energy change -267 ± 3 kJ/mol

C#C[N:1]1C(C(S)C(C)=O)=C[O:2]1 → C#C/[N:1]=C(\C=[O:2])C(S)C(C)=O (ring opening): broken N1-O2; barrier 69 ± 9 kJ/mol   energy change -256 ± 3 kJ/mol

CC(=O)C(C1=CON1C#[CH:1])[SH:2] → CC(=O)C1C2=CON2[C][CH2:1][S:2]1 (rearrangement): broken S2-H3; formed C1-S2, C1-H3; barrier 139 ± 4 kJ/mol   energy change -44 ± 3 kJ/mol

CC(=O)[CH:2](S)C1=CON1C#[CH:1] → C/C([O-])=[C:2](\S)C1=CO[N+]1=C=[CH2:1] ([1,5] hydrogen shift): broken C2-H3; formed C1-H3; barrier 165 ± 3 kJ/mol   energy change 121 ± 9 kJ/mol

CC(=O)C(S)[C:4]1=C[O:3][N:2]1C#[CH:1] → CC(=O)[C@@H](S)[C@:4]1(C=[O:3])[C@H:1]2[C][N:2]21 (rearrangement): broken N2-O3; formed C1-N2, C1-C4; barrier 256 ± 3 kJ/mol   energy change -63 ± 3 kJ/mol

CC(=O)C(C1=CON1[C:2]#[CH:1])[SH:3] → CC(=O)C1C2=CON2[C:2](=[CH2:1])[S:3]1 (rearrangement): broken S3-H4; formed C1-H4, C2-S3; barrier 262 ± 3 kJ/mol   energy change -135 ± 3 kJ/mol


CC(S)(S)C[NH2:1].FNO[CH:3]=[CH2:2] → CC(S)(S)C[NH:1][CH:3](ONF)[CH3:2] (addition): broken N1-H4; formed N1-C3, H4-C2; barrier 200 ± 3 kJ/mol   energy change -96 ± 3 kJ/mol

CC(S)(CN)[SH:1].FNO[CH:3]=[CH2:2] → CC(S)(CN)[S:1][CH2:2][CH2:3]ONF (addition): broken S1-H4; formed S1-C2, H4-C3; barrier 225 ± 4 kJ/mol   energy change -86 ± 3 kJ/mol


N[C:1]1(S)[CH2:2]C=C=[N:3][O:4]1 → C(C=[CH2:2])#[N:3].N[C:1](S)=[O:4] (retro-[4+2] cycloaddition): broken C1-C2, N3-O4; barrier 10 ± 2 kJ/mol   energy change -345 ± 2 kJ/mol


CC1=C2C[N:1]2[S:2]N1 → C/C(=[NH+]/[S-:2])C1=[N:1]C1 (ring opening): broken N1-S2; barrier 48 ± 2 kJ/mol   energy change -63 ± 2 kJ/mol

CC1=C2C[N:1]2[S:2]N1 → C/C(=[NH+]\[S-:2])C1=[N:1]C1 (ring opening): broken N1-S2; barrier 105 ± 9 kJ/mol   energy change -91 ± 2 kJ/mol

CC1=C2CN2[S:1][NH:2]1 → CC(C1=[N+]([S-:1])C1)=[NH:2] (ring opening): broken S1-N2; barrier 169 ± 2 kJ/mol   energy change -52 ± 3 kJ/mol


NOC(P)=[C:2]=S.c1onnc1[NH2:1] → NO/C(P)=[C:2](\[S-])[NH2+:1]c1conn1 (addition): formed N1-C2; barrier 27 ± 4 kJ/mol   energy change -14 ± 4 kJ/mol

NO[C:3](P)=[C:4]=S.Nc1n[n:2]o[cH:1]1 → NO[C@@:3]1(P)[N:2]2N=C(N)[C@@H:1](O2)[C:4]1=S ([4+2] cycloaddition): formed C1-C4, N2-C3; barrier 109 ± 4 kJ/mol   energy change -43 ± 4 kJ/mol


CBC(C(CO)=[CH2:2])=[CH2:1] → CBC1=C(CO)[CH2:2][CH2:1]1 (ring closure (ring of 4)): formed C1-C2; barrier 163 ± 2 kJ/mol   energy change 23 ± 2 kJ/mol

C=C(CO)C(=[CH2:1])[BH:2]C → C=C(CO)/C([CH3:1])=[B:2]\C ([1,3] hydrogen shift): broken B2-H3; formed C1-H3; barrier 201 ± 2 kJ/mol   energy change 65 ± 2 kJ/mol

C=[C:2](C(BC)=[CH2:1])[CH2:3][OH:4] → C=[C:2]=C(BC)[CH3:1].[CH2:3]=[O:4] (loss of formaldehyde): broken C2-C3, O4-H5; formed C1-H5; barrier 234 ± 2 kJ/mol   energy change 112 ± 2 kJ/mol

C[BH:2]C(C(CO)=[CH2:3])=[CH2:1] → C[B:2]1/C(=C(/CO)[CH3:3])[CH2:1]1 (rearrangement): broken B2-H4; formed C1-B2, C3-H4; barrier 285 ± 3 kJ/mol   energy change 57 ± 2 kJ/mol


BCOC#C[SH:3].C1NS[N:2]=[CH:1]1 → BCOC#C[S:3][CH:1]1CNS[NH:2]1 (addition): broken S3-H4; formed C1-S3, N2-H4; barrier 135 ± 3 kJ/mol   energy change -60 ± 3 kJ/mol


CN(C)[S:4][S:3][CH:1](C)[NH2:2] → CN(C)[SH:4]=[S:3].C[CH:1]=[NH:2] (fragmentation): broken C1-S3, N2-H5; formed S4-H5; barrier 162 ± 2 kJ/mol   energy change 184 ± 2 kJ/mol

CN(C)[S:3][S:2][CH:1](C)N → CN(C)[S:3]([CH:1](C)N)=[S:2] ([1,2] shift of a group): broken C1-S2; formed C1-S3; barrier 182 ± 2 kJ/mol   energy change 38 ± 2 kJ/mol

CC([NH2:1])[S:2][S:3]N(C)C → CC([NH2+:1][S:3]N(C)C)[S-:2] ([1,3] shift of a group): broken S2-S3; formed N1-S3; barrier 201 ± 2 kJ/mol   energy change 169 ± 2 kJ/mol


C[NH:1][C:2](C)(/C(N)=C/N)[OH:3] → C[C:2](/C(N)=C/N)=[O:3].C[NH2:1] (loss of methylamine): broken N1-C2, O3-H4; formed N1-H4; barrier 151 ± 3 kJ/mol   energy change 12 ± 3 kJ/mol

C[NH:1][C:2](C)(/C(N)=C/N)[OH:3] → C/[N:1]=[C:2](C)\C(N)=C\N.[OH2:3] (loss of water): broken N1-H4, C2-O3; formed O3-H4; barrier 209 ± 3 kJ/mol   energy change 50 ± 3 kJ/mol

CN[C:1](/C(N)=C/N)([CH3:2])[OH:3] → CN[C:1](/C(N)=C/N)=[O:3].[CH4:2] (loss of methane): broken C1-C2, O3-H4; formed C2-H4; barrier 295 ± 3 kJ/mol   energy change -41 ± 3 kJ/mol


CO[P:1]1C=C[C:2]1=O → CO/[P:1]=C/C=[C:2]=O (ring opening): broken P1-C2; barrier 63 ± 2 kJ/mol   energy change 15 ± 2 kJ/mol

O=C1[P:3]([O:2][CH3:1])C=[CH:4]1 → O=C1[P:3]=C[CH2:4]1.[CH2:1]=[O:2] (loss of formaldehyde): broken C1-H5, O2-P3; formed C4-H5; barrier 216 ± 2 kJ/mol   energy change 116 ± 2 kJ/mol

CO[P:1]1[CH:2]=[CH:3][C:4]1=O → CO[P:1]=[C:4]=O.[CH:2]#[CH:3] (retro-[2+2] cycloaddition): broken P1-C2, C3-C4; barrier 243 ± 2 kJ/mol   energy change 211 ± 2 kJ/mol


C[C:1]1([O:3]C)[BH2-][NH2+:2]1 → C[C:1]1=[NH+:2][BH2-]1.C[OH:3] (loss of methanol): broken C1-O3, N2-H4; formed O3-H4; barrier 188 ± 2 kJ/mol   energy change 115 ± 2 kJ/mol

C[O:3][C:1]1([CH3:2])[BH2-][NH2+]1 → C[OH:3].[BH2-]1[NH2+][C:1]1=[CH2:2] (loss of methanol): broken C1-O3, C2-H4; formed O3-H4; barrier 312 ± 2 kJ/mol   energy change 116 ± 2 kJ/mol

CO[C:1]1([CH3:2])[BH2-][NH2+:3]1 → C/[O+]=[C:1]1/[BH2-][NH:3]1.[CH4:2] (loss of methane): broken C1-C2, N3-H4; formed C2-H4; barrier 374 ± 2 kJ/mol   energy change 100 ± 2 kJ/mol


CC(C)[C@@H](C)C[C@@H:1]1[CH2:2][CH2:3][NH:4]1 → CC(C)C(C)C[CH:1]=[NH:4].[CH2:2]=[CH2:3] (retro-[2+2] cycloaddition): broken C1-C2, C3-N4; barrier 239 ± 9 kJ/mol   energy change 51 ± 3 kJ/mol

CC(C)[C@@H](C)[CH2:1][C@@H:2]1CC[NH:3]1 → C1C[N:3]=[CH:2]1.CC(C)C(C)[CH3:1] (fragmentation): broken C1-C2, N3-H4; formed C1-H4; barrier 442 ± 3 kJ/mol   energy change 83 ± 3 kJ/mol